Calculated reactions, lowest barriers found (electronic energies, gas phase; products apart; closed-shell steps only; from a machine-learned potential)

Reactions of O=C(/C=C/CO)COC(F)(F)F

| product | reaction energy (kcal/mol) | barrier (kcal/mol) |
|---|---|---|
| O/C(=C\C1CO1)COC(F)(F)F | +14.9 ± 0.8 | 50.5 ± 0.9 |
| O=CCCC(=O)COC(F)(F)F | -11.0 ± 0.8 | 57.3 ± 0.8 |
| O=C(COC(F)(F)F)CC1CO1 | +11.3 ± 0.8 | 64.5 ± 0.8 |
| OC/C=C/C(O)=C\OC(F)(F)F | +9.9 ± 0.8 | 67.2 ± 0.8 |
| OC/C=C/C(O)=C/OC(F)(F)F | +5.6 ± 0.8 | 75.0 ± 0.8 |
| C=C=CC(=O)COC(F)(F)F.O | +21.6 ± 0.8 | 75.7 ± 0.8 |
| C=CC(=O)COC(F)(F)F.C=O | +19.9 ± 0.8 | 96.5 ± 0.8 |

---

Reactions of C=CCCC(=O)/C=C/CO

| product | reaction energy (kcal/mol) | barrier (kcal/mol) |
|---|---|---|
| OC/C=C/C1(O)CC=CC1 | -2.6 ± 0.4 | 60.2 ± 2.0 |
| OC[C@H]1C=C2CC[C@@H]1CO2 | +34.3 ± 0.4 | 62.2 ± 0.4 |
| CC1CC=C(/C=C/CO)O1 | -2.6 ± 0.4 | 69.2 ± 0.4 |
| C=CCCC(O)=C=CCO | +25.6 ± 0.4 | 71.2 ± 0.4 |
| OCC=C=C1CCCCO1 | +15.6 ± 0.4 | 76.8 ± 0.4 |
| C=CCCC(=O)C=C.C=O | +20.3 ± 0.4 | 94.7 ± 0.4 |

---

Reactions of N#CCCC(=O)/C=C/CCO

| product | reaction energy (kcal/mol) | barrier (kcal/mol) |
|---|---|---|
| C=CCC(=O)CCC#N.C=O | +23.0 ± 0.8 | 45.4 ± 0.8 |
| O=C1CC=C=NC(CCO)C1 | +29.5 ± 0.8 | 65.3 ± 0.8 |
| N#CCCC(=O)C1CCCO1 | -7.1 ± 0.8 | 79.7 ± 0.8 |
| C/C=C/C(=O)CCC#N.C=O | +18.1 ± 0.8 | 92.7 ± 0.8 |

---

Reactions of C=CC(=O)CC(C)=O

| product | reaction energy (kcal/mol) | barrier (kcal/mol) |
|---|---|---|
| C=C(C)OCC=C=O | +24.1 ± 0.3 | 40.6 ± 0.3 |
| C=C=O.C=CC(=C)O | +36.7 ± 0.3 | 54.6 ± 0.3 |
| C=C1CC(=O)C(C)O1 | +2.0 ± 0.3 | 58.9 ± 0.3 |
| C=CC(=O)/C=C(/C)O | -4.2 ± 0.3 | 60.2 ± 0.3 |
| C=C1CC(=O)CCO1 | +3.6 ± 0.3 | 65.0 ± 0.3 |
| C=C(C)O.C=C=C=O | +55.3 ± 0.3 | 69.9 ± 0.3 |
| C=CC(=O)CC(=C)O | +10.6 ± 0.3 | 70.5 ± 0.3 |

---

Reactions of NC/C=C/C(=O)Cc1ccc(F)cc1

| product | reaction energy (kcal/mol) | barrier (kcal/mol) |
|---|---|---|
| NC[C@H]1[C@@H]2C(=O)CC3=C[C@H]1C(F)=C[C@@H]32 | +28.9 ± 1.0 | 54.2 ± 1.0 |

---

Reactions of C=CC(=O)CC1CCC1

| product | reaction energy (kcal/mol) | barrier (kcal/mol) |
|---|---|---|
| C=C.C=CCC(=O)C=C | +23.4 ± 0.4 | 68.8 ± 2.0 |
| C=C/C(O)=C/C1CCC1 | +7.9 ± 0.4 | 70.2 ± 0.4 |
| O=C1CCC2(CCC2)C1 | -18.3 ± 0.4 | 91.9 ± 0.4 |

---

Reactions of C=CC(=O)Cc1ccccc1

| product | reaction energy (kcal/mol) | barrier (kcal/mol) |
|---|---|---|
| C=C1C=CC=CC1CC=C=O | +35.0 ± 0.5 | 63.0 ± 0.5 |
| O=C1CC2=C[C@H]3C=C[C@@H]2C[C@@H]13 | +57.6 ± 0.5 | 73.9 ± 0.6 |
| C[C@H]1C(=O)[C@H]1c1ccccc1 | +22.2 ± 0.4 | 75.6 ± 2.0 |

---

Reactions of CS/C=C\C(C)=O

| product | reaction energy (kcal/mol) | barrier (kcal/mol) |
|---|---|---|
| CO/C(C)=C\C=S | +17.9 ± 0.5 | 65.3 ± 0.5 |

---

Reactions of CC(C)CC(=O)/C=C/C1CC1

| product | reaction energy (kcal/mol) | barrier (kcal/mol) |
|---|---|---|
| C#CC1CC1.CC(C)C[C]O | +95.3 ± 0.4 | 103.8 ± 0.5 |

---

Reactions of COCC(=O)/C=C/B(O)O

| product | reaction energy (kcal/mol) | barrier (kcal/mol) |
|---|---|---|
| C=C(O)/C=C/B(O)O.C=O | +14.7 ± 0.7 | 59.1 ± 0.7 |
| CO/C=C(O)\C=C\B(O)O | +7.1 ± 0.7 | 67.4 ± 0.7 |
| OB(O)C/C=C1/COCO1 | -5.2 ± 0.7 | 68.7 ± 2.1 |
| COCC(O)=C=CB(O)O | +18.1 ± 0.7 | 69.3 ± 0.7 |

---

Reactions of CC#CCC(=O)/C=C/CC#N

| product | reaction energy (kcal/mol) | barrier (kcal/mol) |
|---|---|---|
| CC#CCC(O)=C=CCC#N | +26.3 ± 0.8 | 70.4 ± 0.8 |
| CC#CCC(=O)/C=C/C1C=N1 | +41.3 ± 0.8 | 77.8 ± 2.2 |

---

Reactions of C=CC(=O)CBr

| product | reaction energy (kcal/mol) | barrier (kcal/mol) |
|---|---|---|
| BrCC1=CCO1 | +26.2 ± 0.4 | 53.9 ± 0.4 |
| BrC/C=C1\CO1 | +32.1 ± 0.4 | 61.1 ± 0.5 |
| C=C/C(O)=C\Br | +9.5 ± 0.4 | 64.3 ± 0.4 |
| C=CC1(Br)CO1 | +25.4 ± 0.4 | 65.0 ± 0.5 |
| C=C=C(O)CBr | +24.2 ± 0.4 | 73.8 ± 0.4 |
| C[C@H]1C(=O)[C@H]1Br | +24.6 ± 0.4 | 75.4 ± 2.0 |
| OC1(CBr)C=C1 | +39.2 ± 0.4 | 77.2 ± 0.4 |
| O=C1CCC1Br | +2.0 ± 0.4 | 78.2 ± 0.4 |
| Br.O=C1C=CC1 | +23.2 ± 0.5 | 88.6 ± 0.4 |